Calculated relative energies of isomers, kJ/mol (electronic energies, gas phase; best shapes found; machine-learned potential, ±2 kJ/mol)

CCOC(C)N=C=O  0
C[C@@H]1OC(=N)[C@H](C)O1  1
CCOC(C)OC#N  92

CC(=N)C(=O)C1=NCON1  0
CC1=N/C(=N\CON)C1=O  105
C=C1N/C(=N\CON)C1=O  109

O=C1C=CCCP1  0
OC1=PCCC=C1  19
O=C=C=CCCP  172
OC1=C=CCCP1  182
OC1C2=CCCP21  185
OC#CCCC=P  238

CC/C=C(\CC)C(Cl)CC  0
CC[C@@H]1[C@@H](C)[C@H]1[C@H](Cl)CC  20
CCC[C@@]1(CC)[C@H](C)[C@H]1Cl  35

C=N[Si](C)(C)C(=C)CO  0
C=C(CO)[Si](C)(C)C=N  41
C=C1CONC[Si]1(C)C  150
C=C(C)[Si](C)(C)CN=O  176

CC[NH+](C)C=O  0
COC[NH+]1CC1  92
C[OH+]CN1CC1  207